Calculated reaction path (gas phase, no zero-point energy; ±0.5 kcal/mol)

NC(=O)OC1CC1 → N=C(O)OC1CC1 ([1,3] hydrogen shift)

Reactant (Å):
N -2.539 0.847 -0.386
C -1.284 0.941 0.132
O -0.746 1.960 0.484
O -0.710 -0.286 0.170
C 0.640 -0.277 0.583
C 1.416 -1.476 0.176
C 1.679 -0.135 -0.473
H -3.131 1.644 -0.248
H -2.965 -0.058 -0.439
H 0.796 0.180 1.546
H 0.893 -2.212 -0.414
H 2.142 -1.868 0.872
H 1.322 -0.005 -1.483
H 2.582 0.400 -0.224

Transition state (Å), 52 kcal/mol above it:
N -2.490 1.107 -0.629
C -1.459 0.594 -0.019
O -1.375 1.114 1.154
O -0.632 -0.315 -0.499
C 0.440 -0.666 0.365
C 1.681 0.150 0.279
C 1.622 -1.236 -0.327
H -2.416 1.651 0.584
H -2.776 0.859 -1.562
H 0.110 -1.052 1.316
H 1.663 0.983 -0.406
H 2.244 0.302 1.186
H 1.564 -1.296 -1.403
H 2.150 -2.040 0.158

Product (Å), at 19 kcal/mol:
N -2.526 1.038 -0.846
C -1.563 0.617 -0.145
O -1.331 1.089 1.091
O -0.692 -0.330 -0.525
C 0.375 -0.643 0.348
C 1.607 0.192 0.274
C 1.575 -1.196 -0.329
H -2.024 1.741 1.242
H -2.542 0.568 -1.742
H 0.059 -1.044 1.299
H 1.583 1.022 -0.414
H 2.162 0.353 1.185
H 1.532 -1.259 -1.405
H 2.112 -1.990 0.165

Changing bonds at start, saddle and product (Å; atoms numbered as listed): N1-H8 1.00, 1.33, 2.26; O3-H8 2.51, 1.30, 0.96